Calculated relative energies of isomers, kcal/mol (electronic energies, gas phase; best shapes found; machine-learned potential, ±2 kcal/mol)

isomer,energy
C#C/C(=C\C#[N+][C-]=C)ON,0.0
C#C/N=C1/CC1(C#C)ON,2.4
C#CC1(O[NH-])CC#[N+]C1=C,3.1
C#CC1(ON)C=C=NC1=C,9.6
C#CC1(O[NH-])C=C=[N+]=C1C,12.6